Loss of carbon dioxide: 5 computed examples (electronic energies, gas phase; products apart; closed-shell steps only; from a machine-learned potential, ±3 kJ/mol)

barrier, reaction energy in kJ/mol
- CC1CC(=O)OC(=O)N1C → CC1CC(=O)N1C.O=C=O: 172, 24
- C=C[C@@](N)(Cl)[C@H]1CNC(=O)O1 → C=CC(N)(Cl)CC=N.O=C=O: 370, 28
- CNC(CNP)PC(=O)O → CNC(P)CNP.O=C=O: 216, -17
- B[C@@H]1C[C@H]1CC(=O)O → B[C@@H]1C[C@H]1C.O=C=O: 324, -24
- C=C(CN)COC=O → C=C(C)CN.O=C=O: 223, -89